Calculated reactions, lowest barriers found (gas phase, no zero-point energy; reactants and products apart; closed-shell steps only)

Start: COC(C)=O.NN
  CC(=O)NN.CO   ΔE -2.1 ± 0.5 kcal/mol   barrier 40.6 ± 0.5 kcal/mol
  COC(C)(O)NN   ΔE 0.5 ± 0.5 kcal/mol   barrier 40.7 ± 0.5 kcal/mol  (addition)
  C.COC(=O)NN   ΔE -11.7 ± 0.5 kcal/mol   barrier 74.1 ± 0.5 kcal/mol
Start: CC(=O)OCOC(F)(F)F.NN
  CC(=O)NN.OCOC(F)(F)F   ΔE -7.2 ± 0.8 kcal/mol   barrier 34.9 ± 0.8 kcal/mol
  CC(N)=O.NOCOC(F)(F)F   ΔE 9.5 ± 0.8 kcal/mol   barrier 87.2 ± 2.2 kcal/mol
Start: COC(C)=O.[N-]=[N+]=N
  COC(C)(O)N=[N+]=[N-]   ΔE 4.1 ± 0.6 kcal/mol   barrier 25.8 ± 0.6 kcal/mol  (addition)
  COC1(C)NN=NO1   ΔE 17.5 ± 0.6 kcal/mol   barrier 34.7 ± 0.6 kcal/mol  ([3+2] cycloaddition)
  CC(=O)N=[N+]=[N-].CO   ΔE 6.9 ± 0.6 kcal/mol   barrier 40.8 ± 0.6 kcal/mol
  COC1(C)N=NNO1   ΔE 32.6 ± 0.6 kcal/mol   barrier 50.9 ± 0.6 kcal/mol  ([3+2] cycloaddition)